Isomers, calculated energies in kJ/mol (gas phase, no zero-point energy; best shapes found; machine-learned potential)

C[C@@H]1S[C@]2(O)[C@H](C)NC[C@H]12  0
C[C@@H]1NCC[C@@]12OCCS2  0
C=CS[C@@]1(O)CCN[C@H]1C  45 ± 3

---

COC(=N)/C(C)=N\C(O)F  0
CO[C@@H]1N[C@@]1(C)NC(=O)F  2 ± 3
CNC(C)(C=O)/N=C(/O)F  5 ± 3
CO[C@@H]1N[C@@]1(C)/N=C(/O)F  88 ± 3
CO[CH-]/[NH+]=C(C)/N=C(/O)F  189 ± 3

---

C=C(N)[SiH](C=O)N=O  0
N=C1C[C@@H](O)[Si@@H]1N=O  43 ± 9
[NH2+]=C1CN([O-])[SiH]1C=O  54 ± 9
C=C(N)/[Si](=C/O)N=O  73 ± 9

---

C=[N+](/C=C(/F)[S-])OC  0
CON1C[C@@]2(F)S[C@@H]12  15 ± 2
CON1C=C(F)C1S  23 ± 2

---

OC(F)(F)C1NS1  0
N=CC(F)(F)SO  37 ± 2
O/N=C/C(F)(F)S  107 ± 2
ONC(F)C(F)=S  137 ± 2
ONC1SC1(F)F  152 ± 2
[O-]/[NH+]=C/C(F)(F)S  154 ± 2

---

C[Si](C)(C)C(O)C[N+](=O)[O-]  0
C[Si](C)(C)C(O)CON=O  16 ± 3
C[Si](C)(C)C(O)/C=[N+](\[O-])O  53 ± 3